Loss of hydrogen: 12 computed examples (gas phase, no zero-point energy; products apart; closed-shell steps only; machine-learned potential, ±0.5 kcal/mol)

(reaction energy; kcal/mol)
- CC(O)N(C)C[SiH3] → CC1O[SiH2]CN1C.[H][H]: -11
- C/C(=C/[SiH3])C(O)(S)Cl → CC1=C[SiH2]OC1(S)Cl.[H][H]: -13
- CC(O)N(C)C[SiH3] → CN1C[SiH2]CC1O.[H][H]: 11
- C[C@@H]1CCN[C@@H]1N → CC1CCN=C1N.[H][H]: 14
- [BH3-]C([SiH3])C=[N+](C)C → B/C([SiH3])=C\N(C)C.[H][H]: 13
- C=C(O)C(C)(CC)O[SiH2]C → C=C1O[Si@@H](C)O[C@@]1(C)CC.[H][H]: -15
- CO[SiH](C)S → C=[Si](S)OC.[H][H]: 62
- CCC(Br)(CC)CN → CCC(Br)(C=N)CC.[H][H]: 31
- CO[SiH](C)S → CO[Si](C)=S.[H][H]: 23
- N/C(Cl)=C(/N)CCO → N=C(Cl)C(=N)CCO.[H][H]: 29
- C=C(CC)N[SiH3] → C=C1CC[SiH2]N1.[H][H]: 12
- CCSC(O)F → CCSC(=O)F.[H][H]: 10